Calculated reactions (gas phase, electronic energies; closed-shell steps only)

# C/C=C1/NCCCC1=O
  C=CCC(=O)C(=N)CC   Ea = 299 ± 3 kJ/mol
  C=N/C(=C/C)C(=O)CC   Ea = 463 ± 3 kJ/mol

# BOC(F)(CN)CC=O
  NCC1(F)CCOBO1   Ea = 58 ± 3 kJ/mol
  BO[C@]1(F)CN[C@H](O)C1   Ea = 230 ± 3 kJ/mol
  BOC(F)CC=O.C=N   Ea = 470 ± 3 kJ/mol

# C#C[C@](C)(Cl)[C@H](CC)[C@H](C)F
  C#CC(=C)[C@H](CC)[C@H](C)F.Cl   Ea = 209 ± 3 kJ/mol  (loss of hydrogen chloride)
  C/C=C/C(C)F.C=C=C(C)Cl   Ea = 245 ± 3 kJ/mol
  C#C[C@](C)(Cl)[C@@H](C=C)CC.F   Ea = 259 ± 3 kJ/mol  (loss of hydrogen fluoride)
  C#CC(C)(Cl)/C(=C\C)CC.F   Ea = 269 ± 3 kJ/mol  (loss of hydrogen fluoride)

# C=C=C=C(CO)C(C)O
  C=CC#CCO.CC=O   Ea = 190 ± 2 kJ/mol  (loss of acetaldehyde)
  C=CC#CCO.C=CO   Ea = 239 ± 2 kJ/mol
  CC#C[C@]1(CO)O[C@@H]1C   Ea = 281 ± 2 kJ/mol
  C=C=C[C@]1([C@@H](C)O)CO1   Ea = 286 ± 2 kJ/mol
  C=C=C=C(C=C)CO.O   Ea = 292 ± 2 kJ/mol  (loss of water)
  C=C=C=CCO.CC=O   Ea = 362 ± 2 kJ/mol  (loss of acetaldehyde)
  C=C=C=CC(C)O.C=O   Ea = 376 ± 2 kJ/mol  (loss of formaldehyde)
  C.C=C=C=C(C=O)CO   Ea = 390 ± 2 kJ/mol  (loss of methane)